Lowest calculated barriers found (gas phase, electronic energies; products apart; machine-learned potential, ±0.03 eV)

From C=C(/C(C)=C\C)C(N)O

| product | reaction energy (eV) | barrier (eV) |
|---|---|---|
| C=C(C=O)/C(C)=C\C.N | 0.31 | 1.74 |
| C=C/C(C)=C(\C)C(N)O | 0.01 | 1.76 |
| CC1=C([C@@H](N)O)C[C@H]1C | 0.23 | 2.06 |
| C=C=C(C)CC.NC=O | 0.51 | 2.18 |
| C=C(C=N)/C(C)=C\C.O | 0.41 | 2.35 |
| C=C1[C@@H](C)[C@@H](C)O[C@@H]1N | -0.45 | 3.39 |